Calculated start, saddle point and product (gas phase, no zero-point energy; ±0.4 kcal/mol)

[SiH3]/C=C/C[SiH3] → C=CC([SiH3])[SiH3] ([1,3] shift of a group)

Start (Å)
C 0.0 0.0 -1.2
C 0.1 0.6 -0.0
C 1.2 0.3 1.0
Si 0.6 -0.9 2.3
Si -1.4 0.4 -2.4
H 0.8 -0.6 -1.5
H -0.7 1.2 0.3
H 1.5 1.2 1.5
H 2.1 -0.1 0.5
H 1.6 -1.1 3.3
H -0.7 -0.4 2.9
H 0.3 -2.2 1.6
H -0.8 0.9 -3.7
H -2.1 -0.9 -2.7
H -2.3 1.4 -1.8

Saddle point (Å), 45.9 kcal/mol above the start
C 0.1 -0.1 -0.9
C 0.6 0.8 0.0
C 1.9 0.7 0.6
Si 0.2 -0.8 1.3
Si -1.7 0.0 -1.5
H 0.8 -0.8 -1.4
H -0.0 1.6 0.4
H 2.2 1.3 1.4
H 2.6 0.0 0.2
H 0.4 -0.4 2.7
H -1.3 -1.0 1.3
H 1.0 -1.9 0.9
H -1.7 0.4 -3.0
H -2.4 -1.2 -1.4
H -2.3 1.1 -0.7

Product (Å), 0.2 kcal/mol from the start
C 0.0 -0.3 -0.2
C 0.9 0.8 0.1
C 2.2 1.0 -0.3
Si -0.4 -1.3 1.3
Si -1.5 0.3 -1.1
H 0.5 -1.0 -0.9
H 0.5 1.6 0.8
H 2.7 1.8 0.0
H 2.7 0.2 -0.9
H -0.9 -0.4 2.3
H -1.4 -2.3 1.0
H 0.8 -1.9 1.9
H -1.2 1.0 -2.3
H -2.4 -0.9 -1.5
H -2.3 1.1 -0.2

Bond lengths, start to saddle to product (Å; atoms in order): C3–Si4 1.88, 2.30, 3.79; C1–Si4 3.68, 2.30, 1.88